Addition, calculated (electronic energies, gas phase; relative to separate molecules; closed-shell steps only; ±3 kJ/mol)

reaction energy, barrier in kJ/mol
- F.O=Cc1ccncc1 → O=CC1(F)C=CN=CC1: 90, 260
- C=P.O=COc1ccccc1 → C=POCOc1ccccc1: -62, 189
- CP(C)C=O.c1ccoc1 → CP(C=O)CC1C=CCO1: -12, 273
- Nc1ccco1.c1cc[nH]c1 → N[C@@H]1C=C[C@@H](c2cc[nH]c2)O1: -31, 242
- CC(=O)Nc1ccco1.O=CO → CC(=O)N(c1ccco1)C(O)O: 0, 223
- N#CCc1ccco1.S → N#CCC1=CC(S)CO1: -12, 192
- F.Nc1ccco1 → NC1=CC(F)CO1: -10, 148
- NC(=O)c1ccco1.P → NC(=O)C1(P)C=CCO1: -10, 177
- C=[N+]=[N-].COCC=O → C=NNC(=O)COC: -158, 210